Calculated reaction energies (gas phase, no zero-point energy; products apart; closed-shell steps only; from a machine-learned potential)

Reactions of C=C(C)OC(O)(F)N=O
* CC(C)=O.O=NC(=O)F, ΔE = +8 ± 3 kJ/mol
* C=C1CONC(O)(F)O1, ΔE = -63 ± 3 kJ/mol
* C=C(C)OC(=O)N=O.F, ΔE = +25 ± 9 kJ/mol
* C=C(C)O.O=NC(=O)F, ΔE = +54 ± 9 kJ/mol
* C=C(C)OC(=O)F.N=O, ΔE = +22 ± 9 kJ/mol


Reactions of C=C(Cl)/C=C(/C)C(C)F
* C/C(Cl)=C\C(C)=C(/C)F, ΔE = -20 ± 3 kJ/mol
* C=C=C/C(C)=C(\C)F.Cl, ΔE = +107 ± 3 kJ/mol
* C/C=C(C)\C=C(\Cl)CF, ΔE = +13 ± 3 kJ/mol
* C[C@@H]1CC(Cl)=C[C@@]1(C)F, ΔE = -81 ± 3 kJ/mol
* C=C(/C=C(\C)Cl)C(C)F, ΔE = -1 ± 3 kJ/mol
* CC/C(Cl)=C\C(C)=C/F, ΔE = +6 ± 3 kJ/mol


Reactions of S=C1CC2CPOCN12
* C=CCPOCN=C=S, ΔE = +47 ± 3 kJ/mol
* C=C([S-])[N+]1=CCPOC1, ΔE = +136 ± 3 kJ/mol
* S=CCC1CPOC=N1, ΔE = +19 ± 3 kJ/mol
* [S-]C1=CC2CPOC[NH+]12, ΔE = +142 ± 3 kJ/mol
* S=CCC1=NCOPC1, ΔE = +41 ± 3 kJ/mol


Reactions of C/C(CN)=C1/CCNC1
* C=C(C)C1=CCNC1.N, ΔE = +37 ± 3 kJ/mol
* C=NCC(=C)C(C)CN, ΔE = +61 ± 3 kJ/mol
* C=C(C)C1=CNCC1.N, ΔE = +15 ± 3 kJ/mol


Reactions of C#CN(N)C(C)O
* C=C=NN.CC=O, ΔE = 0 ± 2 kJ/mol
* C=C=NN.C=CO, ΔE = +39 ± 2 kJ/mol
* NN1[C]CCC1O, ΔE = -37 ± 2 kJ/mol
* C.C#CN(N)C=O, ΔE = +9 ± 2 kJ/mol


Reactions of FC1=C(S)CN=C1
* FC1=CN=CC1S, ΔE = +31 ± 2 kJ/mol
* Fc1c[nH]cc1S, ΔE = -39 ± 2 kJ/mol
* FC1=CNCC1=S, ΔE = +1 ± 2 kJ/mol


Reactions of C=NCC(F)(S)OC
* COC1(F)CNCS1, ΔE = -54 ± 2 kJ/mol
* C=NCC(=S)OC.F, ΔE = +19 ± 2 kJ/mol
* C=NCC(F)=S.CO, ΔE = +83 ± 2 kJ/mol
* C=N/C=C(\S)OC.F, ΔE = +56 ± 2 kJ/mol
* C=NC.COC(F)=S, ΔE = +48 ± 2 kJ/mol


Reactions of CCB(O)C(O)CO
* CCBO.O/C=C/O, ΔE = +145 ± 2 kJ/mol
* C=CO.CCB(O)O, ΔE = -83 ± 2 kJ/mol
* C=C.OBC(O)CO, ΔE = +150 ± 2 kJ/mol
* C=C(O)B(O)CC.O, ΔE = +23 ± 2 kJ/mol
* CCB(O)OCCO, ΔE = -123 ± 2 kJ/mol
* CCB(O)/C=C/O.O, ΔE = +14 ± 2 kJ/mol
* C=O.CCB(O)CO, ΔE = +91 ± 2 kJ/mol